Reactions found by calculation (gas phase, electronic energies; reactants and products apart; closed-shell steps only; from a machine-learned potential)

C(=C1CC1)[CH:4]=[O:3].CC(C)[C:2]#C[CH3:1]>>CC(C)[C:2](=C=[CH2:1])[CH:4](C=C1CC1)[OH:3]
broken C1–H5; formed C2–C4, H5–O3
barrier 38 ± 1 kcal/mol; reaction energy -8 ± 1 kcal/mol


C[CH:1]=C=[C:2](C)[C:3](C)(C)[NH2:4]>>C[C:3](C)=[NH:4].C[CH2:1]C#[C:2]C
broken C2–C3, N4–H5; formed C1–H5
barrier 50 ± 1 kcal/mol; reaction energy 16 ± 1 kcal/mol

CC=[C:1]=[C:2](C)C(C)(C)[NH2:3]>>C/C=[CH:1]/[C:2]1(C)C(C)(C)[NH:3]1
broken N3–H4; formed C1–H4, C2–N3
barrier 57 ± 2 kcal/mol; reaction energy -2 ± 1 kcal/mol

C[CH:1]=C=[C:2](C)[C:3](C)(N)[CH3:4]>>C[C:3](N)=[CH2:4].C[CH2:1]C#[C:2]C
broken C2–C3, C4–H5; formed C1–H5
barrier 59 ± 1 kcal/mol; reaction energy 19 ± 1 kcal/mol

CC=C=[C:1](C)[C:2](C)(C)[NH2:3]>>CC=C=[CH:1]C.C[C:2](C)=[NH:3]
broken C1–C2, N3–H4; formed C1–H4
barrier 92 ± 1 kcal/mol; reaction energy 18 ± 1 kcal/mol


O[C:3](Cl)(N=[O:4])[CH2:2][NH2:1]>>O/[C:3](Cl)=N\[OH:4].[NH:1]=[CH2:2]
broken N1–H5, C2–C3; formed O4–H5
barrier 32 ± 1 kcal/mol; reaction energy 10 ± 1 kcal/mol

NC[C:1](Cl)([OH:2])[N:3]=O>>NC[C:1](Cl)=[O:2].O=[NH:3]
broken C1–N3, O2–H4; formed N3–H4
barrier 40 ± 1 kcal/mol; reaction energy 13 ± 1 kcal/mol

NC[C:1](N=O)([OH:2])[Cl:3]>>NC[C:1](N=O)=[O:2].[ClH:3]
broken C1–Cl3, O2–H4; formed Cl3–H4
barrier 44 ± 1 kcal/mol; reaction energy 15 ± 2 kcal/mol

N[CH2:1][C:2](O)(N=O)[Cl:3]>>N/[CH:1]=[C:2](\O)N=O.[ClH:3]
broken C1–H4, C2–Cl3; formed Cl3–H4
barrier 49 ± 1 kcal/mol; reaction energy 1 ± 1 kcal/mol


CS/C(C#[CH:1])=C(\N)[CH3:2]>>CSC(=C=[CH2:1])C(N)=[CH2:2]
broken C2–H3; formed C1–H3
barrier 52 ± 1 kcal/mol; reaction energy 5 ± 1 kcal/mol

C#C/[C:1](SC)=[C:2](/N)[CH3:3]>>C#C[C@@:1]1(SC)[C@@H:2](N)[CH2:3]1
broken C3–H4; formed C1–C3, C2–H4
barrier 79 ± 2 kcal/mol; reaction energy 20 ± 1 kcal/mol

CS/C(C#[CH:1])=C(/C)[NH2:2]>>CSC(=C=[CH2:1])C(C)=[NH:2]
broken N2–H3; formed C1–H3
barrier 82 ± 1 kcal/mol; reaction energy 1 ± 1 kcal/mol


CC/C=[C:3](\[O:2]C=[CH2:1])[CH2:4]C>>C([CH3:1])=[O:2].CCC=[C:3]=[CH:4]C
broken O2–C3, C4–H5; formed C1–H5
barrier 62 ± 1 kcal/mol; reaction energy 19 ± 1 kcal/mol


N[C:2](C(Cl)[SiH2]C[NH2:3])=[CH2:1]>>N[C@:2]1([CH3:1])[C@@H](Cl)[SiH2]C[NH:3]1
broken N3–H4; formed C1–H4, C2–N3
barrier 57 ± 1 kcal/mol; reaction energy -10 ± 1 kcal/mol

C=C(N)[CH:1]([Cl:2])[SiH2:3]CN>>C=C(N)/[CH:1]=[SiH:3]/CN.[ClH:2]
broken C1–Cl2, Si3–H4; formed Cl2–H4
barrier 66 ± 2 kcal/mol; reaction energy 34 ± 1 kcal/mol

NC[SiH2]C(Cl)C(=[CH2:1])[NH2:2]>>NC[SiH2]C(Cl)C([CH3:1])=[NH:2]
broken N2–H3; formed C1–H3
barrier 67 ± 1 kcal/mol; reaction energy -2 ± 1 kcal/mol

C=C(N)[CH:1](Cl)[SiH2:2][CH2:3][NH2:4]>>C=C(N)[CH:1](Cl)[CH2:3][SiH2:2][NH2:4]
broken C1–Si2, C3–N4; formed C1–C3, Si2–N4
barrier 71 ± 1 kcal/mol; reaction energy -25 ± 1 kcal/mol

NC[SiH2]C(Cl)C(=[CH2:1])[NH2:2]>>NC[SiH2]C(Cl)C(=[CH-:1])[NH3+:2]
broken C1–H3; formed N2–H3
barrier 76 ± 1 kcal/mol; reaction energy 69 ± 1 kcal/mol

C=[C:1]([NH2:2])[CH:3](Cl)[SiH2]CN>>C=[C:1]=[NH:2].NC[SiH2][CH2:3]Cl
broken C1–C3, N2–H4; formed C3–H4
barrier 104 ± 1 kcal/mol; reaction energy 32 ± 1 kcal/mol